Computed reactions, easiest found (gas phase, electronic energies; products apart; from a machine-learned potential, ±0.7 kcal/mol)

C[C@H]1O[C@H]2C(=O)P(C)[C@@]12C
1. CC1=COC1C.CP=C=O; Ea = 48.2 kcal/mol, ΔE = 23.8 kcal/mol  (retro-[2+2] cycloaddition)
2. C/C=C(/C)P(C)C(=O)C=O; Ea = 53.5 kcal/mol, ΔE = -13.3 kcal/mol